Computed reactions and their energies (electronic energies, gas phase; products apart; closed-shell steps only; ±0.6 kcal/mol)

{
 "reactant": "COC[C@@](C)(S)[C@H](O)S",
 "reactions_kcal_mol": [
  {
   "product": "COCC(C)(S)C=O.S",
   "reaction_energy": 11.9,
   "type": "loss of hydrogen sulfide"
  },
  {
   "product": "COCC(C)(S)C=S.O",
   "reaction_energy": 12.8,
   "type": "loss of water"
  }
 ]
}

---

{
 "reactant": "CCC1=CCNC1C",
 "reactions_kcal_mol": [
  {
   "product": "C.CCc1cc[nH]c1",
   "reaction_energy": -5.8,
   "type": "loss of methane"
  },
  {
   "product": "C.CCC1=CCN=C1",
   "reaction_energy": 7.2,
   "type": "loss of methane"
  }
 ]
}

---

{
 "reactant": "N#C[BH-](C=O)C1C=[NH+]C(Cl)O1",
 "reactions_kcal_mol": [
  {
   "product": "[NH+]#C[BH-](C=O)C1C=NC(Cl)O1",
   "reaction_energy": 11.8,
   "type": "[1,6] hydrogen shift"
  }
 ]
}

---

{
 "reactant": "C#CN(C=O)C(C)(F)Cl",
 "reactions_kcal_mol": [
  {
   "product": "C=C=NC(C)(F)Cl.[C-]#[O+]",
   "reaction_energy": -8.7,
   "type": "loss of carbon monoxide"
  },
  {
   "product": "C#C/N=C/O.C=C(F)Cl",
   "reaction_energy": 30.4
  },
  {
   "product": "C#CN(C=O)C(=C)Cl.F",
   "reaction_energy": 18.9,
   "type": "loss of hydrogen fluoride"
  },
  {
   "product": "C=C(F)Cl.C=C=NC=O",
   "reaction_energy": 18.6
  },
  {
   "product": "O=CN1[C]CCC1(F)Cl",
   "reaction_energy": 0.1
  },
  {
   "product": "C#C/N=C/OC(C)(F)Cl",
   "reaction_energy": 10.2,
   "type": "[1,3] shift of a group"
  }
 ]
}